Calculated reactions, lowest barriers found (electronic energies, gas phase; products apart; closed-shell steps only; machine-learned potential)

Start: CCC/C=C(\Cl)CBr
* Br.C=C(Cl)/C=C/CC, reaction energy +17.1 ± 0.6 kcal/mol; activation energy 52.4 ± 0.6 kcal/mol
* Br.C=C(Cl)/C=C\CC, reaction energy +20.7 ± 0.6 kcal/mol; activation energy 55.0 ± 0.6 kcal/mol
* C=C.C=CC(Cl)CBr, reaction energy +29.2 ± 0.6 kcal/mol; activation energy 62.6 ± 0.6 kcal/mol
* CCCC=C=CBr.Cl, reaction energy +32.7 ± 0.6 kcal/mol; activation energy 71.8 ± 0.6 kcal/mol

Start: CC1=C(S)OC1=O
* CC(=C=O)C(=O)S, reaction energy -18.2 ± 0.5 kcal/mol; activation energy 1.2 ± 0.5 kcal/mol
* CC#CS.O=C=O, reaction energy -11.0 ± 0.5 kcal/mol; activation energy 36.2 ± 0.5 kcal/mol

Start: CC(C)(Cl)C(N)=C=N
* CC(C)=C(N)C#N.Cl, reaction energy -12.4 ± 0.6 kcal/mol; activation energy 29.0 ± 0.6 kcal/mol
* CC(C)(Cl)C(=N)C=N, reaction energy -13.9 ± 0.6 kcal/mol; activation energy 48.2 ± 0.6 kcal/mol
* C[C@]1(Cl)C[C@]1(N)C=N, reaction energy +1.5 ± 0.6 kcal/mol; activation energy 54.1 ± 2.1 kcal/mol
* C[C@]1(Cl)C[C@@]1(N)C=N, reaction energy -0.7 ± 0.6 kcal/mol; activation energy 54.2 ± 0.6 kcal/mol
* CC(C)(Cl)C1(N)C=N1, reaction energy +10.5 ± 0.6 kcal/mol; activation energy 64.1 ± 0.6 kcal/mol
* CC(C)(Cl)C(=N)C#N.[H][H], reaction energy +7.1 ± 0.6 kcal/mol; activation energy 76.9 ± 0.6 kcal/mol
* CC(C)Cl.N=C=C=N, reaction energy +39.9 ± 0.6 kcal/mol; activation energy 118.7 ± 0.6 kcal/mol

Start: CBC/C(=N\C)SNC
* C=C(SNC)N(C)BC, reaction energy -21.8 ± 0.6 kcal/mol; activation energy 19.6 ± 0.7 kcal/mol
* BC.C=NC(=C)SNC, reaction energy +40.0 ± 0.6 kcal/mol; activation energy 45.9 ± 0.7 kcal/mol

Start: C[C@H]1[C@@H](C)N1CN
* C=N[C@H](C)[C@H](C)N, reaction energy -10.7 ± 0.5 kcal/mol; activation energy 59.1 ± 0.5 kcal/mol
* C=N.C[C@H]1N[C@H]1C, reaction energy +21.8 ± 0.5 kcal/mol; activation energy 61.3 ± 0.5 kcal/mol
* C=CC(C)NCN, reaction energy -4.0 ± 0.5 kcal/mol; activation energy 73.4 ± 0.5 kcal/mol

Start: C=CN(OC)C(=C)C
* C=C(C)/N=C/C.C=O, reaction energy -28.8 ± 0.6 kcal/mol; activation energy 28.1 ± 0.6 kcal/mol
* C=CN=C(C)C.C=O, reaction energy -28.3 ± 0.6 kcal/mol; activation energy 29.4 ± 0.6 kcal/mol
* C#CC.C/C=N/OC, reaction energy +19.6 ± 0.6 kcal/mol; activation energy 60.9 ± 0.6 kcal/mol
* C/C=N\OC.C=C=C, reaction energy +21.2 ± 0.6 kcal/mol; activation energy 63.8 ± 0.6 kcal/mol
* C#C.CON=C(C)C, reaction energy +20.0 ± 0.6 kcal/mol; activation energy 64.2 ± 0.6 kcal/mol

Start: COc1oc(Br)cc1Br
* COC1=C(Br)C1C(=O)Br, reaction energy +33.6 ± 0.7 kcal/mol; activation energy 60.3 ± 0.6 kcal/mol
* COC(=O)C(Br)=C=CBr, reaction energy +6.5 ± 0.6 kcal/mol; activation energy 69.5 ± 0.6 kcal/mol
* BrCOc1ccc(Br)o1, reaction energy -4.7 ± 0.6 kcal/mol; activation energy 69.9 ± 0.6 kcal/mol
* CO/C(Br)=C\C(Br)=C=O, reaction energy +15.1 ± 0.6 kcal/mol; activation energy 76.4 ± 0.6 kcal/mol
* BrC1=C[C@H](Br)O[C@@]12CO2, reaction energy +8.5 ± 0.7 kcal/mol; activation energy 81.3 ± 0.7 kcal/mol

Start: C=C1C[C@H](C)CCO[C@]1(C)Cl
* C=C1CC(C)CCOC1=C.Cl, reaction energy +19.1 ± 0.8 kcal/mol; activation energy 32.3 ± 0.8 kcal/mol
* C=C[C@@H](C)CC(=C)[C@](C)(O)Cl, reaction energy +12.7 ± 0.8 kcal/mol; activation energy 72.6 ± 0.8 kcal/mol
* C=C(C)C(C)(Cl)OC/C=C\C, reaction energy +20.9 ± 0.8 kcal/mol; activation energy 75.2 ± 0.8 kcal/mol
* C/C(Cl)=C1/CCC(C)C1.C=O, reaction energy +15.3 ± 0.8 kcal/mol; activation energy 94.5 ± 2.1 kcal/mol